Isomers, calculated energies in kcal/mol (gas phase, no zero-point energy; best shapes found; ±0.8 kcal/mol)

CCC(=O)C(C)C(=O)C(N)=O  0.0
CCC1=C(C)C(=O)C(N)(O)O1  11.5
C/C=C(/O)C(C)C(=O)C(N)=O  12.1
CC[C@@]1(O)OC(=N)C(=O)[C@@H]1C  12.8
CCC(=O)C(C)C(=O)C(=N)O  14.7